Isomers by computed energy, kcal/mol (gas phase, no zero-point energy; best shapes found)

CC#CC(=O)C(C)=O  0.0
C=COC(C)=C=C=O  11.2 ± 0.3
CC#CC(=O)C1CO1  25.3 ± 0.3
C=C=C=C(O)C1CO1  42.3 ± 0.3
CC1=C=C2OC2CO1  70.6 ± 0.3

CC(=O)NCCOO  0.0
C/C(O)=N\CCOO  13.1 ± 0.6
C=C(O)NCCOO  26.5 ± 0.6

N/N=C/[C@@H]1C=NS[C@H](O)C1=S  0.0
N=NC[C@@H]1C=NS[C@H](O)C1=S  5.2 ± 0.8
NN1C[C@@H]2C=NS[C@H](O1)C2=S  25.6 ± 0.8
NN1CC2C=NSC(=C2S)O1  62.8 ± 0.8
N[NH+]1CC2C=NSC(=C2[S-])O1  90.9 ± 0.8

NC(C=O)S(=S)Br  0.0
N[C@@H]1SSO[C@@H]1Br  4.4 ± 0.5
NC(=S)C(Br)OS  5.9 ± 0.5
N=CC(Br)OSS  12.6 ± 0.5

CC1=C(SCO)CSCC1  0.0
C[C@@]1([C@H]2COCS2)CCS1  6.6 ± 0.7
C=C(SCO)C1(C)CCS1  16.4 ± 0.7
C/C(CC=S)=C(/C)SCO  17.2 ± 0.7

N=c1cc[nH]c(=N)o1  0.0
NC1=C=CN=C(N)O1  41.3 ± 0.6
N=C1NC=C=C(N)O1  43.6 ± 0.6
N=C([O-])NC=C=C=[NH2+]  52.7 ± 0.6

CC1=C(C)[C@@H]2S[C@@H]2[C@@H]1C  0.0
C=C1C(C)=C[C@@H](S)[C@@H]1C  1.5 ± 0.6
C[C@@H]1[C@]2(C)C=CS[C@]12C  8.6 ± 0.6
C/C=C(C)\C(C)=C/C=S  16.3 ± 0.6
CC/C(C)=C(/C)C=C=S  22.0 ± 0.6
C=C/C(C)=C(/C)CC=S  23.4 ± 0.6

CC(=O)C(=O)CCl  0.0
O=CCC(=O)CCl  2.7 ± 0.5
ClCC1=COCO1  21.3 ± 0.5
O=C(CCl)C1CO1  26.3 ± 0.5
O/C(=C/Cl)C1CO1  32.8 ± 0.5
O=C1[C@@H](CO)[C@H]1Cl  38.5 ± 0.5
O/C(CCl)=C1\CO1  45.0 ± 0.5

CC1(C)NCC(Br)N1N  0.0
C=C(C)N(N)C(Br)CN  13.5 ± 0.6
C=C(C)[NH+](N)[C-](Br)CN  69.3 ± 0.6
C=C([CH2-])[NH+](N)C(Br)CN  75.7 ± 0.6
C=C(C)N([NH3+])[C-](Br)CN  81.6 ± 0.6

CC(=O)C/C(C)=N\N  0.0
CCC/C(C=O)=N\N  4.8 ± 0.6
CC1C/C(=N\N)CO1  8.4 ± 0.6
C=C(CC(C)=O)NN  11.1 ± 0.6